Calculated reactions (gas phase, no zero-point energy; relative to the pair in contact; from a machine-learned potential, ±0.7 kcal/mol)

From CSC(=O)Cc1ccc(N)cc1.[F-]

| product | barrier (kcal/mol) | kind |
|---|---|---|
| CS/C([O-])=C/c1ccc(N)cc1.F | 0 | hydrogen transfer between molecules |
| CF.Nc1ccc(CC(=O)[S-])cc1 | 24 | substitution at carbon |
| C[S-].Nc1ccc(CF)cc1.[C-]#[O+] | 52 | loss of carbon monoxide |


From CCC(=O)SC.[F-]

| product | barrier (kcal/mol) | kind |
|---|---|---|
| CCC([O-])(F)SC | 3 | addition |
| CCF.C[S-].[C-]#[O+] | 47 | loss of carbon monoxide |
| C=C([O-])SC.CF | 73 | substitution at carbon |